Loss of methane, calculated (gas phase, no zero-point energy; products apart; closed-shell steps only)

reaction energy, barrier in kcal/mol
CCN(N)/C(=N/O)SC | C.CCN(N)C(=S)N=O | +21.4 ± 0.7 | 66.6 ± 2.1
BC(C)C#C/C(=C/NC)CC | BC(C)C#CC(=C)/C=N/C.C | +13.8 ± 0.8 | 68.5 ± 0.8
C/C(S)=N\C#N | C.N#CN=C=S | +11.8 ± 0.4 | 82.1 ± 0.5
CCO/C(=C(\C)OC)C(C)O | C.CCO/C(C=O)=C(\C)OC | +8.3 ± 0.4 | 89.6 ± 0.6
C=C(C)/C(=C\C)C(N)SC | C.C=C=C(C=C)C(N)SC | +34.5 ± 0.7 | 94.4 ± 0.7
CCSC(C)NC | C.CCS/C=N/C | +12.0 ± 0.5 | 103.5 ± 0.5